N=CB(O)O with 6 partners: lowest calculated barriers found (gas phase, electronic energies; reactants and products apart; machine-learned potential, ±0.7 kcal/mol)

| partner | products | barrier (kcal/mol) | reaction energy (kcal/mol) |
|---|---|---|---|
| formaldehyde oxide | N=CB(O)OCOO | 8.2 | -45.3 |
| nitrone | C=[N+]([O-])CC(N)B(O)O | 20.6 | -24.2 |
| pyrrole | N[C@H](B(O)O)[C@@H]1C=CN=C1 | 29.5 | 1.1 |
| hydrogen fluoride | F.[NH2+]=CB([O-])O | 29.9 | 28.9 |
| aniline | N=C1C=CC=C[C@H]1[C@H](N)B(O)O | 30.9 | 6.9 |
| N,N-dimethylvinylamine | CN(C)C(C=N)CB(O)O | 36.0 | -21.9 |